Easiest reactions found, calculated (gas phase, electronic energies; reactants and products apart)

From C=C1CNP1.CC1(N)CC=N1
1. C[C@]1(N)C=CN1C[C@H]1CNP1; ΔE = -12.6 ± 0.8 kcal/mol, activation energy 44.4 ± 0.8 kcal/mol  (addition)
2. C[C@]1(NC[C@@H]2CNP2)CC=N1; ΔE = -19.0 ± 0.8 kcal/mol, activation energy 84.9 ± 0.8 kcal/mol  (addition)

* * *

From C=C=C1[C@H](P)[C@@]1(C)Cl
1. CC#CC(C)(Cl)C=P; ΔE = -16.3 ± 0.6 kcal/mol, activation energy 32.5 ± 0.6 kcal/mol
2. C=C[C@]12P[C@H]1[C@@]2(C)Cl; ΔE = -15.8 ± 0.6 kcal/mol, activation energy 48.2 ± 2.1 kcal/mol
3. C=C=C1C(=C)C1P.Cl; ΔE = 26.7 ± 0.6 kcal/mol, activation energy 61.6 ± 0.6 kcal/mol  (loss of hydrogen chloride)
4. C#CC1=C(C)C1P.Cl; ΔE = 28.7 ± 0.6 kcal/mol, activation energy 61.9 ± 0.6 kcal/mol  (loss of hydrogen chloride)

* * *

From CC1=CCOP1S
1. C/C(=C/CO)P=S; ΔE = 26.2 ± 0.5 kcal/mol, activation energy 36.4 ± 0.5 kcal/mol
2. Cc1ccop1.S; ΔE = 18.8 ± 0.5 kcal/mol, activation energy 47.9 ± 0.5 kcal/mol  (loss of hydrogen sulfide)
3. CC12CCOP1S2; ΔE = -6.7 ± 0.5 kcal/mol, activation energy 49.9 ± 0.5 kcal/mol
4. CC1=POCC1S; ΔE = 17.1 ± 0.5 kcal/mol, activation energy 52.4 ± 0.5 kcal/mol  ([1,3] shift of a group)
5. C/C=C/COP=S; ΔE = 4.2 ± 0.5 kcal/mol, activation energy 57.2 ± 0.5 kcal/mol